Calculated start, saddle point and product (gas phase, no zero-point energy; ±0.4 kcal/mol)

CC1C[SiH2]C1=O → CC1C[SiH2]1.[C-]#[O+] (loss of carbon monoxide)

Reactant (Å):
C -1.692 0.688 0.493
C -0.571 -0.265 0.128
C 0.269 0.059 -1.141
Si 1.858 -0.525 -0.302
C 0.588 -0.336 1.148
O 0.537 -0.174 2.339
H -2.469 0.684 -0.269
H -2.134 0.412 1.448
H -1.308 1.705 0.583
H -0.952 -1.289 0.048
H 0.291 1.136 -1.317
H -0.067 -0.434 -2.048
H 2.219 -1.930 -0.579
H 3.067 0.319 -0.357

Transition state (Å), 44.2 kcal/mol above it:
C -1.447 0.722 0.491
C -0.554 -0.320 -0.115
C 0.210 0.055 -1.420
Si 1.516 -0.433 -0.243
C 0.933 -0.368 1.553
O 0.345 -0.355 2.555
H -2.369 0.835 -0.085
H -1.719 0.460 1.515
H -0.955 1.697 0.515
H -0.990 -1.316 -0.135
H 0.121 1.112 -1.655
H -0.029 -0.560 -2.283
H 1.824 -1.871 -0.291
H 2.749 0.390 -0.228

Product (Å), at 13.4 kcal/mol:
C -1.213 0.849 0.297
C -0.510 -0.314 -0.365
C 0.073 -0.060 -1.782
Si 1.332 -0.422 -0.484
C 1.081 -0.815 2.965
O 0.152 -0.511 3.530
H -2.169 1.056 -0.189
H -1.407 0.652 1.351
H -0.612 1.757 0.236
H -1.043 -1.256 -0.286
H -0.030 0.957 -2.142
H -0.151 -0.802 -2.537
H 1.998 -1.730 -0.468
H 2.133 0.687 0.049

Bond lengths, start to saddle to product (Å; atoms in order): C2–C5 1.55, 2.23, 3.73; Si4–C5 1.94, 1.89, 3.48; C2–Si4 2.48, 2.08, 1.85